Isomers, calculated energies in kJ/mol (gas phase, no zero-point energy; best shapes found; from a machine-learned potential, ±1.8 kJ/mol)

C[C@@H]1S[C@]1(C)O < C[C@@H]1S[C@@]1(C)O < C=CC(C)(O)S < C[C@@]1(S)C[C@H]1O
0, 1, 25, 67

N[C@@]1(CCO)CCO[C@H]1O < NC(C=O)(CCO)CCO < C=CC(N)(CCO)C(O)O
0, 34, 43